Computed reactions and their energies (electronic energies, gas phase; reactants and products apart; closed-shell steps only; ±0.03 eV)

reaction, reaction energy (eV)
CCON(C)/C([SiH3])=C\O>>C/N=C(/[SiH3])CO.CC=O,-0.65
CO[C@]1(C)CN=N[C@H]1C>>CO[C@]1(C)C[C@H]1C.N#N,-1.16
CO[C@]1(C)CN=N[C@H]1C>>COC1(C)C=NN=C1C.[H][H],1.20
CO[C@]1(C)CN=N[C@H]1C>>C.COC1(C)C=NN=C1,0.82
C=C(N)C(C)(F)CCN>>C=C(N)/C(C)=C\CN.F,0.61
C=C(N)C(C)(F)CCN>>C=C(N)C(=C)CCN.F,0.68
C=C(N)C(C)(F)CCN>>CC(=N)C(C)(F)CCN,-0.17
C=C(N)C(C)(F)CCN>>C=C(CCN)C(C)=N.F,0.49
C=C(N)C(C)(F)CCN>>[CH-]=C([NH3+])C(C)(F)CCN,2.59
C=C(N)C(C)(F)CCN>>C=C(N)C(C)(C)F.C=N,0.89
CB(CO)NO.FC1=NC1Br>>CB(CO)NOC(Br)C(=N)F,-2.21
CB(CO)NO.FC1=NC1Br>>CB(CO[C@]1(F)N[C@H]1Br)NO,-1.46
CB(CO)NO.FC1=NC1Br>>CB(COC1=NC1Br)NO.F,-0.79
CB(CO)NO.FC1=NC1Br>>N=C(F)C(Br)CB(CO)NO,-2.51